[1,5] hydrogen shift: 13 computed examples (gas phase, no zero-point energy; closed-shell steps only; machine-learned potential)

barrier, reaction energy in kJ/mol
c1ncc(C2CCC2)[nH]1>>C1=NCN=C1C1CCC1  211 ± 3  56 ± 3
C/N=C\C1=C=NOC1C>>C=N/C=C1\C=NOC1C  13 ± 9  -282 ± 9
O=[N+]([O-])c1cnc[nH]1>>O=[N+]([O-])C1C=NC=N1  249 ± 2  94 ± 2
OB(O)c1cnc[nH]1>>OB(O)C1=NCN=C1  236 ± 2  81 ± 2
C=C1CCN/C1=C/O>>CC1=C(C=O)NCC1  104 ± 2  -66 ± 2
O=C(O)Cc1cnc[nH]1>>O=C(O)CC1C=NC=N1  217 ± 3  74 ± 3
CC1=C(Br)C(=N)P(N(C)N)C1>>CC1=C(Br)C(N)=[P+](N(C)[NH-])C1  132 ± 4  127 ± 9
CC(=N)/C=C(\C)[SiH3]>>C=C([SiH3])/C=C(/C)N  123 ± 2  1 ± 2
CP(C)c1cnc[nH]1>>CP(C)C1=NCN=C1  218 ± 2  70 ± 2
O=Cc1cnc[nH]1>>O=CC1=NCN=C1  231 ± 2  92 ± 2
C#CCc1cnc[nH]1>>C#CCC1C=NC=N1  222 ± 2  70 ± 2
Clc1ccc(-c2cnc[nH]2)cc1>>Clc1ccc(C2=NCN=C2)cc1  209 ± 4  59 ± 4
c1ccc(-c2cnc[nH]2)cc1>>C1=NCN=C1c1ccccc1  210 ± 3  59 ± 3